Loss of hydrogen chloride, calculated (electronic energies, gas phase; products apart; closed-shell steps only; from a machine-learned potential, ±2 kJ/mol)

reaction energy, barrier in kJ/mol
CC/C(Cl)=C/CCl | C=C/C(Cl)=C\C.Cl | 69 | 235
COCC=C=C(C)Cl | CC#C/C=C/OC.Cl | 36 | 219
COC(S)(Cl)C1=CN1 | COC(=S)C1=CN1.Cl | -10 | 122
CCC1C(=O)CC1(Cl)Cl | CCC1C(=O)C=C1Cl.Cl | 68 | 239
CCC(CC)C(Cl)CS | CCC(/C=C\S)CC.Cl | 75 | 230
CN[C@@](O)(Cl)[C@@H](F)NN | CNC(=O)C(F)NN.Cl | -28 | 44
CCC(CC)C(Cl)CS | CCC(=CCS)CC.Cl | 73 | 222
COC(S)(Cl)C1=CN1 | CO/C(S)=C1C=N/1.Cl | -14 | 91
C=N[C@@H]1C[C@H]1Cl | C=NC1C=C1.Cl | 169 | 339
O=C1CC(Cl)CC1=S | Cl.O=C1C=CCC1=S | 57 | 235
ClCS[SiH2]Cl | Cl.ClC1[SiH2]S1 | 217 | 305
C[C@H]1C[C@@](F)(Cl)C1 | CC1C=C(F)C1.Cl | 101 | 239